Computed activation energies (gas phase, electronic energies; closed-shell steps only; machine-learned potential, ±3 kJ/mol)

From N[C@@H](F)[C@]1(O)[C@H](Cl)C[C@]1(F)Cl
- F.N=C[C@]1(O)[C@H](Cl)C[C@]1(F)Cl: barrier 273 kJ/mol
- N[C@@H](F)C(=O)[C@@](F)(Cl)CCCl: barrier 351 kJ/mol